Computed activation energies (gas phase, no zero-point energy; relative to separate molecules; closed-shell steps only; ±0.7 kcal/mol)

**C#CPNOC.C[C@]12CO[C@H]1C2**
  CONPC1=COC[C@]2(C)C[C@H]12   Ea = 61.6 kcal/mol
  CON[PH]1=C=CC2CC2(C)CO1   Ea = 73.3 kcal/mol
**CC#C/N=C(\CC=O)OC**
  CO[C@]12C[C@H]1OC(C)=C=N2   Ea = 44.9 kcal/mol
  C=C(N=C=C(C)C=O)OC   Ea = 48.0 kcal/mol  ([1,5] shift of a group)
  CC=C=N/C(=C\C=O)OC   Ea = 48.3 kcal/mol  ([1,5] hydrogen shift)
  COC1CC(=O)C(C)=C=N1   Ea = 71.7 kcal/mol